Isomers by computed energy, kJ/mol (electronic energies, gas phase; best shapes found)

CN[C@H](O)C[C@H](C)N < C[C@H](N)CN[C@H](C)O < C[C@@H](C[C@H](C)N)NO
0, 4 ± 2, 134 ± 2

C/C(N)=C/C=S < CC(=N)/C=C/S ≈ CC(=N)C1CS1 < CC(=N)CC=S < C=C1CCSN1 < CC1(N)C=CS1 < C=C1CC(S)N1
0, 47 ± 2, 47 ± 2, 59 ± 2, 65 ± 2, 77 ± 2, 113 ± 2

C=C(O)C(=O)C(C)Cl < CO/C(=C\Cl)C(C)=O < C=C(O)/C(=C/Cl)OC < COC1=C(O)CC1Cl
0, 74 ± 2, 115 ± 2, 134 ± 2

C[C@H](O)C(=O)[C@@H]1CCN1 < CC(O)/C(O)=C1/CCN1 < C[C@H](O)[C@]1(O)[C@@H]2CCN21
0, 52 ± 3, 94 ± 3

CO/N=C/CN(C)CO < CONC1CN(C)CO1 < CON/C=C/N(C)CO
0, 6 ± 3, 46 ± 3

CO[C@H]1CP(O)[C@@H](C(C)=O)S1 < COC1CP(O)/C(=C(\C)O)S1 < CO/C=C/P(O)/C(S)=C(\C)O < CO/C=C/P(=[OH+])=C(\[S-])C(C)O < CO/C=C/P(=[OH+])=C(/[S-])C(C)O < COC(C[P-]O)[S+]=C=C(C)O
0, 15 ± 3, 92 ± 3, 96 ± 3, 98 ± 3, 325 ± 9

C[C@H](N)[C@@]1(F)CCCO1 < C[C@H](N)[C@]1(F)CCCO1 < CC(N)/C(F)=C/CCO < C[C@H](N)[C@@H](F)[C@@H]1CCO1
0, 2 ± 3, 92 ± 3, 132 ± 3

C=NCNC(C)=O < C=NC/N=C(/C)O < C=[N+](C)/N=C(/C)[O-] < CC1=NCN(C)O1 < CC(=O)N1CN1C
0, 45 ± 2, 134 ± 2, 143 ± 2, 160 ± 2

CC(=O)c1nsoc1=O < O=c1osnc1C1CO1 < O=C1OSN/C1=C1\CO1 < O=C1O[S+]=N/C1=C/C[O-]
0, 106 ± 3, 219 ± 3, 298 ± 9

CCC(F)/C=C\N < CCC(F)CC=N ≈ CCC(F)/C=C/N
0, 2 ± 2, 2 ± 2